Computed reactions, easiest found (gas phase, electronic energies; products apart; machine-learned potential)

reaction, reaction energy, barrier (kJ/mol)
COC(=O)NC(=O)NP(C)C>>COC(=O)/N=C(/O)NP(C)C,58 ± 3,179 ± 3
COC(=O)NC(=O)NP(C)C>>COC(=O)N/C(O)=N\P(C)C,81 ± 3,205 ± 3
COC(=O)NC(=O)NP(C)C>>COC(=O)N=C=O.CP(C)N,134 ± 3,242 ± 3
COC(=O)NC(=O)NP(C)C>>COC(N)=O.CP(C)N=C=O,70 ± 3,254 ± 3
NC(=O)N[SiH3]>>N=C(N)O[SiH3],29 ± 1,68 ± 1
NC(=O)N[SiH3]>>N/C(O)=N\[SiH3],59 ± 1,185 ± 2
NC(=O)N[SiH3]>>N=C(O)N[SiH3],66 ± 1,199 ± 2
NC(=O)N[SiH3]>>N.O=C=N[SiH3],52 ± 1,216 ± 1
NC(=O)N[SiH3]>>N=C=O.N[SiH3],97 ± 1,234 ± 1
CC#CNC(=O)NCC(C)=O>>CC#C/N=C(/O)NCC(C)=O,48 ± 3,194 ± 3
CC#CNC(=O)NCC(C)=O>>CC#C/N=C(\[O-])[NH2+]CC(C)=O,116 ± 3,199 ± 3
CC#CNC(=O)NCC(C)=O>>CC#CN1C(=O)NCC1(C)O,-16 ± 3,201 ± 3
CC#CNC(=O)NCC(C)=O>>CC#CNC(=O)N1CC1(C)O,112 ± 3,221 ± 3
CC#CNC(=O)NCC(C)=O>>CC#C/N=C1/NCC(C)(O)O1,47 ± 3,223 ± 3
CC#CNC(=O)NCC(C)=O>>CC#CN.CC(=O)CN=C=O,100 ± 3,235 ± 3
CC#CNC(=O)NCC(C)=O>>C=C1CNC(O)(NC#CC)O1,116 ± 3,235 ± 3
CC#CNC(=O)NCC(C)=O>>CC=C=NC(=O)NCC(C)=O,-24 ± 3,314 ± 3
O=C(Nc1cccs1)NC1CO1>>O=C(/N=C/CO)Nc1cccs1,-59 ± 4,164 ± 4
O=C(Nc1cccs1)NC1CO1>>O=CCNC(=O)Nc1cccs1,-91 ± 4,201 ± 4
O=C(Nc1cccs1)NC1CO1>>[O-]/C(=N\c1cccs1)[NH2+]C1CO1,120 ± 4,202 ± 4
O=C(Nc1cccs1)NC1CO1>>Nc1cccs1.O=C=NC1CO1,99 ± 4,214 ± 4
O=C(Nc1cccs1)NC1CO1>>O=C(N[C]CO)Nc1cccs1,128 ± 4,243 ± 4
O=C(Nc1cccs1)NC1CO1>>CC(=O)NC(=O)Nc1cccs1,-164 ± 4,255 ± 9
O=C(Nc1cccs1)NC1CO1>>O=C(Nc1cccs1)NC1[CH-][OH+]1,252 ± 4,286 ± 4
O=C(Nc1cccs1)NC1CO1>>O=C(/N=C1\C=CCS1)NC1CO1,32 ± 4,435 ± 4